Lowest calculated barriers found (gas phase, electronic energies; reactants and products apart; machine-learned potential)

Start: CC#CN(OC)C(C)N

| product | barrier (eV) | reaction energy (eV) | kind |
|---|---|---|---|
| C=O.CC=C=NC(C)N | 1.09 ± 0.03 | -1.46 ± 0.03 | loss of formaldehyde |
| CC=C=NOC.CC=N | 1.58 ± 0.03 | 0.28 ± 0.03 |  |
| CC#CNOC.CC=N | 2.54 ± 0.03 | 0.94 ± 0.03 |  |
| C=C=C=NC(C)N.CO | 2.82 ± 0.03 | -0.56 ± 0.03 | loss of methanol |

* * *

Start: C=C(S)C(=N)C(=S)C(F)=S

| product | barrier (eV) | reaction energy (eV) | kind |
|---|---|---|---|
| N=C1C(=S)CC(F)(S)C1=S | 1.52 ± 0.03 | -0.73 ± 0.03 |  |
| C=C1SSC(C(F)=S)C1=N | 1.86 ± 0.09 | -0.88 ± 0.03 |  |
| C=C1SSC(F)C(=S)C1=N | 2.28 ± 0.03 | -0.51 ± 0.03 |  |

* * *

Start: C#COC1=CON1F.N#CSN1CP1

| product | barrier (eV) | reaction energy (eV) | kind |
|---|---|---|---|
| C=C(OC1=CON1F)P1CN1SC#N | 1.00 ± 0.04 | -2.51 ± 0.04 | addition |

* * *

Start: CCC(C)(C)/N=C/N(O)[SiH3]

| product | barrier (eV) | reaction energy (eV) | kind |
|---|---|---|---|
| CCC(C)(C)/N=C/NO[SiH3] | 2.29 ± 0.03 | -0.21 ± 0.03 |  |
| CCC(C)(C)/N=C/N1O[SiH2]1.[H][H] | 2.79 ± 0.03 | 1.19 ± 0.03 | loss of hydrogen |
| CCC(C)(C)N=C=N[SiH3].O | 3.06 ± 0.03 | -1.50 ± 0.03 | loss of water |
| CC1(C)CCC(N(O)[SiH3])N1 | 3.66 ± 0.09 | -0.12 ± 0.03 |  |
| CCC(C)C.N#CN(O)[SiH3] | 3.73 ± 0.09 | 0.85 ± 0.03 |  |
| C.C=C(CC)/N=C/N(O)[SiH3] | 4.83 ± 0.03 | 0.74 ± 0.03 | loss of methane |
| C=C(C)/N=C/N(O)[SiH3].CC | 4.90 ± 0.03 | 0.84 ± 0.03 | loss of ethane |

* * *

Start: SCC1=C(Cl)CC1Br

| product | barrier (eV) | reaction energy (eV) | kind |
|---|---|---|---|
| C=C(Cl)/C(=C/Br)CS | 1.48 ± 0.02 | -0.06 ± 0.02 | ring opening |
| SCC1=CCC1(Cl)Br | 2.16 ± 0.02 | 0.26 ± 0.02 | [1,3] shift of a group |
| Cl[C@@H]1C[C@H](Br)[C@]12CS2 | 2.76 ± 0.02 | -0.14 ± 0.02 |  |
| Br.SCC1=C(Cl)C=C1 | 2.77 ± 0.02 | 2.53 ± 0.03 | loss of hydrogen bromide |
| SC[C@@]12[C@H]([C@@H]1Cl)[C@@H]2Br | 3.83 ± 0.02 | 0.99 ± 0.02 |  |

* * *

Start: C#CC(=N)C=O.N=C1CC12CS2

| product | barrier (eV) | reaction energy (eV) | kind |
|---|---|---|---|
| C#CC(=N)[C@@H](O)NC1=C[C@]12CS2 | 1.73 ± 0.04 | -0.39 ± 0.04 | addition |